Isomers by computed energy, kJ/mol (gas phase, electronic energies; best shapes found)

| isomer | energy |
|---|---|
| C[C@]1(F)CC[C@H](N)C1 | 0 |
| CCC(C)(F)CC=N | 40 ± 2 |
| CCC(C)(F)/C=C/N | 50 ± 2 |

---

| isomer | energy |
|---|---|
| O=C1C=C2C[C@H](C(S)S)[C@H]2C1 | 0 |
| C[C@H]1[C@H]2C[C@]1(C=C=O)S[C@@H]2S | 15 ± 3 |
| C[C@H]1[C@H]2C[C@]1(C=C=O)S[C@H]2S | 15 ± 3 |
| C=C(C=C=O)/C(C)=C/C(S)S | 46 ± 3 |
| CC1=C(C=C=O)CC1C(S)S | 49 ± 3 |
| C=C1/C(=C\C=O)CC1C(S)S | 65 ± 3 |
| C=C1[C@H](C(S)S)C[C@]12C=C2O | 238 ± 3 |

---

| isomer | energy |
|---|---|
| CCC(O)/C(C=S)=N\O | 0 |
| CCC(O)/C(=C/S)N=O | 58 ± 3 |
| CCC(O)/C(=C\S)N=O | 58 ± 3 |
| CCC(O)SC=C=NO | 83 ± 3 |
| CCC(O)C(=C=S)NO | 87 ± 3 |

---

| isomer | energy |
|---|---|
| CN1C(S)=C(C(=O)F)CC1N | 0 |
| CN1C(=S)C=C(F)OCC1N | 99 ± 3 |
| CN1C(S)=C[C@]2(F)N[C@H]1CO2 | 104 ± 3 |
| CN1C(S)=C=C(F)OCC1N | 269 ± 3 |
| C[NH+]1C([S-])=C=C(F)OCC1N | 322 ± 3 |

---

| isomer | energy |
|---|---|
| CCNB=N | 0 |
| CC1NB1N | 29 ± 2 |
| CCB1NN1 | 170 ± 2 |
| CC[B-]1=N[NH2+]1 | 188 ± 2 |
| NNB1CC1 | 202 ± 2 |
| CC=BNN | 240 ± 2 |
| CC[BH-]1N=[NH+]1 | 248 ± 2 |

---

| isomer | energy |
|---|---|
| C=C1SCCC1C | 0 |
| C=C1CCSC1C | 13 ± 2 |
| C[C@]12C[C@H]1CCS2 | 44 ± 2 |
| C[C@@]12C[C@@H](CS1)C2 | 44 ± 2 |
| C=C[C@@H]1C[C@]1(C)S | 111 ± 2 |
| CC1=CC1CCS | 212 ± 2 |

---

| isomer | energy |
|---|---|
| N#CSC#CSC=O | 0 |
| N#CSC#COC=S | 95 ± 2 |
| [O-]/C=N\C#S#CC#[S+] | 158 ± 3 |

---

| isomer | energy |
|---|---|
| O=C=C(P)C1(O)CNC1=O | 0 |
| O=CC(=P)C1(O)CNC1=O | 7 ± 3 |
| NCC1(O)C(=O)PC1=C=O | 26 ± 3 |
| O=C1P[C@H]1[C@]1(O)CNC1=O | 47 ± 3 |
| O=C=C(P)C1(O)CN1C=O | 73 ± 3 |

---

| isomer | energy |
|---|---|
| C=C=C(CCCC)N=O | 0 |
| CCCCC#CCN=O | 16 ± 3 |
| CCCC=C=C1CN1O | 91 ± 3 |

---

| isomer | energy |
|---|---|
| SNC#CC1=C2S[SiH2]C=C12 | 0 |
| [SiH3]C#CC(=C=S)C#CNS | 25 ± 3 |
| [SiH3]/C=C1\C(=C=S)C1=C=NS | 62 ± 3 |